Calculated reactions (gas phase, electronic energies; relative to the pair in contact)

**O.[NH+]#C[SiH2]Cl**

| product | barrier (kJ/mol) | kind |
|---|---|---|
| [C-]#[NH+].[OH2+][SiH2]Cl | 44 ± 1 | substitution at silicon |

---

**C=[N+]([O-])[O-].CC(=O)CC(C)Cl**

| product | barrier (kJ/mol) | kind |
|---|---|---|
| C/C=C/C(C)=O.C=[N+]([O-])O.[Cl-] | 77 ± 3 | loss of chloride |
| C=[N+]([O-])OC(C)CC(C)=O.[Cl-] | 93 ± 3 | substitution at carbon |
| C=C([O-])CC(C)Cl.C[N+](=O)[O-] | 109 ± 3 | hydrogen transfer between molecules |
| C=CCC(C)=O.C[N+](=O)[O-].[Cl-] | 139 ± 3 | loss of chloride |